Isomers by computed energy, kcal/mol (gas phase, no zero-point energy; best shapes found; from a machine-learned potential, ±0.6 kcal/mol)

| isomer | energy |
|---|---|
| CC1(Br)CCOC1 | 0 |
| C=CC(C)(Br)CO | 8 |
| C/C(=C\CBr)CO | 9 |
| C[C@@H]1OC[C@@]1(C)Br | 15 |
| C[C@@H]1OC[C@]1(C)Br | 15 |
| C[C@@]1(CO)C[C@H]1Br | 17 |

---

| isomer | energy |
|---|---|
| C1=C=CNCOCC=1 | 0 |
| C=CC#CC1NCO1 | 3 |
| C=C=C=C=COCN | 7 |
| C1=[C-]C2OC[NH+]2CC=1 | 62 |

---

| isomer | energy |
|---|---|
| CN(C)N1C=CNC=C1 | 0 |
| CN(C)N1C=CN[C]C1 | 33 |
| CN(C)[N+]1=C[C@@H]2N[C@@H]2[CH-]1 | 40 |

---

| isomer | energy |
|---|---|
| C=NP(O)CCSN | 0 |
| CCSNN(C)P=O | 5 |
| CN1NSCCP1O | 7 |
| C=CP(O)N(C)NS | 30 |

---

| isomer | energy |
|---|---|
| CC/C=N/NCF | 0 |
| CC/C=N\NCF | 1 |
| CCCN/N=C/F | 6 |
| CCC/N=N/CF | 7 |

---

| isomer | energy |
|---|---|
| CS[C@@H]1C=CC[C@H]1F | 0 |
| C=CC/C(=C\F)SC | 21 |
| CS/C(=C/F)C1CC1 | 27 |
| C=CC/C(CF)=[S+]/[CH2-] | 53 |